Calculated start, saddle point and product (electronic energies, gas phase; ±3 kJ/mol)

C/C=C/[C@]1(C)C[C@@H](N)N=C1O → C/C=C/[C@]1(C)C[C@@H](N)NC1=O ([1,3] hydrogen shift)

25
reactant, positions in Å
C -2.9 1.2 1.4
C -1.7 1.0 0.6
C -1.3 -0.2 0.1
C -0.1 -0.5 -0.7
C -0.4 -1.1 -2.0
C 0.9 -1.3 0.1
C 1.8 -0.3 0.8
N 3.1 -0.9 1.1
N 1.8 0.9 -0.0
C 0.8 0.8 -0.8
O 0.5 1.7 -1.8
H -2.7 1.6 2.4
H -3.5 2.0 1.0
H -3.5 0.3 1.5
H -1.0 1.9 0.5
H -2.0 -1.0 0.2
H -1.0 -2.0 -1.9
H 0.4 -1.3 -2.6
H -1.1 -0.4 -2.6
H 0.4 -2.0 0.8
H 1.5 -1.9 -0.5
H 1.4 -0.0 1.8
H 3.6 -1.1 0.2
H 3.7 -0.2 1.6
H 1.2 2.4 -1.7

25
transition state, 167 kJ/mol above the reactant
C -2.9 1.2 1.4
C -1.7 1.0 0.6
C -1.4 -0.2 0.1
C -0.1 -0.5 -0.7
C -0.5 -1.2 -2.0
C 0.9 -1.3 0.1
C 1.8 -0.2 0.8
N 3.1 -0.7 1.0
N 1.7 0.9 -0.1
C 0.7 0.8 -0.9
O 0.6 1.8 -1.7
H -2.7 1.6 2.4
H -3.6 2.0 0.9
H -3.5 0.3 1.5
H -1.1 1.9 0.4
H -2.0 -1.0 0.3
H -1.0 -2.1 -1.8
H 0.4 -1.4 -2.6
H -1.1 -0.5 -2.6
H 0.4 -1.9 0.9
H 1.5 -1.9 -0.5
H 1.4 0.1 1.8
H 3.6 -1.0 0.2
H 3.7 -0.1 1.5
H 1.7 2.0 -0.9

25
product, -51 kJ/mol relative to the reactant
C -2.9 1.3 1.4
C -1.7 1.0 0.5
C -1.3 -0.2 0.1
C -0.1 -0.5 -0.8
C -0.6 -1.1 -2.1
C 0.9 -1.3 0.0
C 1.8 -0.2 0.8
N 3.1 -0.7 1.1
N 1.7 0.9 -0.2
C 0.7 0.8 -1.1
O 0.4 1.7 -1.9
H -2.6 1.8 2.3
H -3.6 1.9 0.9
H -3.4 0.3 1.6
H -1.2 1.9 0.2
H -1.9 -1.0 0.4
H -1.1 -2.0 -1.8
H 0.3 -1.4 -2.7
H -1.2 -0.5 -2.6
H 0.5 -2.0 0.7
H 1.6 -1.8 -0.7
H 1.3 0.1 1.7
H 3.6 -0.9 0.2
H 3.6 -0.1 1.6
H 2.2 1.7 -0.1

Changing bonds at start, saddle and product (Å; atoms numbered as listed): O11–H25 0.96, 1.36, 2.59; N9–H25 2.32, 1.33, 1.01


C=C(O)CC(C)(F)CC → C=C(O)/C=C(/C)CC.F (loss of hydrogen fluoride)

22
reactant, positions in Å
C -0.7 -1.7 2.3
C -0.6 -0.4 1.9
O -1.6 0.5 2.0
C 0.6 0.2 1.2
C 0.6 -0.0 -0.3
C 1.8 0.7 -0.9
F 0.8 -1.4 -0.6
C -0.7 0.4 -1.0
C -0.8 0.3 -2.5
H 0.2 -2.3 2.2
H -1.6 -2.0 2.8
H -2.3 0.1 2.5
H 1.5 -0.3 1.5
H 0.7 1.2 1.4
H 1.7 1.8 -0.9
H 1.9 0.4 -2.0
H 2.7 0.4 -0.4
H -0.9 1.4 -0.7
H -1.5 -0.2 -0.5
H -0.1 1.0 -3.0
H -0.5 -0.7 -2.8
H -1.8 0.4 -2.8

22
transition state, 234 kJ/mol above the reactant
C -0.9 -1.4 2.4
C -0.6 -0.1 1.9
O -1.3 1.0 2.2
C 0.6 0.1 1.1
C 0.5 0.4 -0.3
C 1.6 1.1 -1.0
F 1.3 -1.5 -0.6
C -0.8 0.1 -1.0
C -0.6 -0.2 -2.5
H -0.3 -2.2 2.2
H -1.8 -1.5 3.0
H -2.0 0.8 2.7
H 1.1 -0.9 0.6
H 1.4 0.7 1.6
H 1.3 2.2 -1.0
H 1.8 0.7 -2.0
H 2.5 1.1 -0.4
H -1.3 1.1 -0.8
H -1.3 -0.7 -0.4
H -0.2 0.6 -3.0
H 0.0 -1.1 -2.6
H -1.6 -0.4 -2.9

22
product, 42 kJ/mol relative to the reactant
C -0.1 -1.2 3.0
C -0.5 -0.6 1.9
O -1.8 -0.6 1.5
C 0.5 -0.0 1.0
C 0.4 0.6 -0.2
C 1.6 1.1 -0.9
F 1.0 -2.3 -1.1
C -0.9 0.9 -0.9
C -1.0 0.4 -2.3
H 1.0 -1.3 3.3
H -0.8 -1.7 3.7
H -2.3 -1.0 2.2
H 0.8 -1.6 -0.5
H 1.5 -0.2 1.3
H 1.5 2.2 -1.1
H 1.8 0.6 -1.8
H 2.5 1.0 -0.3
H -1.0 2.0 -0.9
H -1.8 0.6 -0.3
H -0.2 0.9 -3.0
H -0.8 -0.7 -2.3
H -2.0 0.6 -2.7

Bond lengths, start to saddle to product (Å; atoms in order): C4–H13 1.09, 1.26, 2.18; C5–F7 1.41, 2.06, 3.13; F7–H13 2.50, 1.34, 0.93